Calculated reaction energies (electronic energies, gas phase; products apart; closed-shell steps only; ±0.6 kcal/mol)

Start: CC1(C)OCPSC1=O
  CC(C)(C=O)OCP=S   ΔE = 16.5 kcal/mol
  C=PSC(=O)C(C)(C)O   ΔE = 4.0 kcal/mol
  CC1(C)OCPS1.[C-]#[O+]   ΔE = 3.2 kcal/mol
  CC(C)=C(O)SPC=O   ΔE = 13.8 kcal/mol
  C=[PH]1OC(C)(C)C(=O)S1   ΔE = -1.6 kcal/mol
  CC1(C)OCPOC1=S   ΔE = 12.1 kcal/mol
  CC(C)(OC=P)C(O)=S   ΔE = 26.9 kcal/mol
  CC1(C)OCP2SC21O   ΔE = 5.8 kcal/mol


Start: B/C(=C(/C)N)N(N)C=C
  [BH2-]=C(C(=C)N)N([NH3+])C=C   ΔE = 35.9 kcal/mol
  BC(=C=N)N(N)C=C.C   ΔE = 30.8 kcal/mol


Start: CN1OCC=C1N
  C/N=C(\N)CC=O   ΔE = -45.6 kcal/mol
  C/N=C(/N)CC=O   ΔE = -42.6 kcal/mol


Start: C=NCC(C)=C=CF
  C=NCC(F)C#CC   ΔE = -4.4 kcal/mol
  CC12CN1C/C2=C/F   ΔE = 1.4 kcal/mol
  C#N.C=C(C)/C=C\F   ΔE = -16.0 kcal/mol
  C=C1CNC/C1=C\F   ΔE = -27.4 kcal/mol
  C#C/C(C)=C/N=C.F   ΔE = 2.6 kcal/mol
  C=C=C=CF.C=NC   ΔE = 33.7 kcal/mol


Start: C/C=C/NC(=O)C=O
  C/C=C/N1C(=O)C1O   ΔE = 39.8 kcal/mol
  C/C=C/N=C1/OC1O   ΔE = 43.6 kcal/mol
  CC/C=N/C(=O)C=O   ΔE = 11.7 kcal/mol
  CC/C=N\C(=O)C=O   ΔE = 12.3 kcal/mol


Start: C=Cc1cccc(/C=C/CC(=O)O)c1
  C=Cc1cccc(/C=C/C)c1.O=C=O   ΔE = -5.8 kcal/mol